Isomers by computed energy, eV (electronic energies, gas phase; best shapes found; from a machine-learned potential)

S=CC/N=C\CS  0.00
C=CN(C)SC=S  0.10 ± 0.02
C=CN(S)CC=S  0.43 ± 0.02
C=CN1CC(S)S1  0.46 ± 0.02

C=NC(C)(C)C(C)(C)F  0.00
C=C(CNC)C(C)(C)F  0.31 ± 0.03
CN1CC1(C)C(C)(C)F  0.62 ± 0.03
C=[N+](C)[C-](C)C(C)(C)F  1.66 ± 0.03
C[NH+]1[CH-]C1(C)C(C)(C)F  2.78 ± 0.03

CC[C@H]1[C@@H](C)CC[C@@H]1F  0.00
C/C=C(/CC)C(F)CC  0.63 ± 0.03
CCC1(CC)CCC1F  0.77 ± 0.03

CN(O)C(=O)/C=C/O  0.00
CN(O)/C(O)=C\C=O  0.23 ± 0.02
CN(O)C(O)=C=CO  1.73 ± 0.02

CC(=N)C(C)(C)CO[SiH3]  0.00
CC(C)(CO)C(=N)C[SiH3]  0.96 ± 0.03
CC1(C)COC1(N)C[SiH3]  1.24 ± 0.03

CCC/C=C(\C)CCC=O  0.00
CCC/C=C(C)/C=C/CO  0.30 ± 0.02
CCCC/C(C)=C\C1CO1  1.00 ± 0.02

CC1=NOC(O)C1  0.00
C/C(CC=O)=N/O  0.41 ± 0.02
C/C(CC=O)=[NH+]/[O-]  0.87 ± 0.02
C=C(CC=O)NO  1.02 ± 0.02
C=C1CC(O)N1O  1.39 ± 0.02
C[C@]1(N=O)C[C@H]1O  1.82 ± 0.02

C#C/C(N)=P/COC  0.00
C=C=C(N)P1COC1  0.04 ± 0.02
C#C/C(N)=P\COC  0.16 ± 0.02
C=CC(N)=P1=COC1  1.09 ± 0.09

C/C=C/C(P)C=O  0.00
CC(/C=C/P)=C\O  0.12 ± 0.02
CC(/C=C\P)=C/O  0.20 ± 0.02
CC1=C[C@H](P)[C@H]1O  0.62 ± 0.02
C[C@]12C[C@H](P)[C@H]1O2  1.06 ± 0.02

C=CC(N)F  0.00
CC(F)C=N  0.02 ± 0.02
CC/N=C/F  0.09 ± 0.02
C[C@H]1N[C@@H]1F  0.66 ± 0.02